Loss of hydrogen chloride, calculated barrier and reaction energy (gas phase, electronic energies; products apart; closed-shell steps only; from a machine-learned potential)

barrier, reaction energy in eV
CCSC(=S)C(Cl)CO>>CCSC(=S)/C=C/O.Cl  2.53 ± 0.03  0.44 ± 0.03
CC(C)(O)[C@H](Cl)C[C@@H](N)Cl>>CC(C)(O)C(Cl)CC=N.Cl  1.44 ± 0.03  0.92 ± 0.03
C[C@H]1C[C@H](Cl)N(CCP)[C@@H]1C>>C[C@H]1C=CN(CCP)[C@@H]1C.Cl  1.07 ± 0.03  0.91 ± 0.03
CCSC(=S)C(Cl)CO>>CCSC(=S)/C=C\O.Cl  2.31 ± 0.03  0.09 ± 0.03
CC(Br)CCl>>C=C(C)Br.Cl  2.89 ± 0.02  0.83 ± 0.02
C[C@](Cl)(O[C@H]1NS1)[C@@H](N)S>>C=C(O[C@H]1NS1)[C@@H](N)S.Cl  1.80 ± 0.03  0.87 ± 0.03